Calculated relative energies of isomers, kJ/mol (electronic energies, gas phase; best shapes found; ±2 kJ/mol)

| isomer | energy |
|---|---|
| C=NC(N)N | 0 |
| CNNC=N | 59 |
| CN1NC1N | 123 |
| C[N-]NC=[NH2+] | 154 |

| isomer | energy |
|---|---|
| C=CC=C=C(N)CC(N)=O | 0 |
| C=CC1C=C(N)NC(=C)O1 | 29 |
| C=CC(C=C=N)OC(=C)N | 133 |
| C=CC(C#CN)OC(=C)N | 183 |